Calculated reaction energies (gas phase, no zero-point energy; products apart; ±0.6 kcal/mol)

# CCN/C=C/N(C)CO
  C=O.CCN/C=C/NC   ΔE 20.5 kcal/mol
  C=O.CCNC/C=N\C   ΔE 22.0 kcal/mol
  CCNC[CH-]/[N+](C)=C\O   ΔE 27.5 kcal/mol